Calculated start, saddle point and product (gas phase, electronic energies; ±0.03 eV)

CS/C(O)=C(/C)OC=O → CC(=C=O)OC=O.CS (loss of methanethiol)

Start (Å)
C 1.0 0.8 2.2
S 1.6 -0.4 1.1
C 0.1 -0.9 0.3
O -0.7 -1.6 1.1
C -0.2 -0.6 -0.9
C -1.5 -1.0 -1.6
O 0.6 0.2 -1.7
C 0.6 1.5 -1.5
O 0.0 2.1 -0.7
H 0.5 1.7 1.7
H 0.3 0.4 2.9
H 1.9 1.2 2.8
H -0.2 -2.0 1.8
H -2.0 -1.8 -0.9
H -2.1 -0.2 -1.8
H -1.3 -1.5 -2.5
H 1.3 1.9 -2.2

Saddle point (Å), 2.05 eV above the start
C 1.0 0.8 2.2
S 1.6 -0.6 1.1
C -0.0 -1.0 0.3
O -0.6 -1.8 1.2
C -0.3 -0.6 -0.9
C -1.6 -1.0 -1.6
O 0.6 0.2 -1.6
C 0.5 1.5 -1.4
O -0.1 2.1 -0.6
H 0.9 1.7 1.6
H 0.0 0.5 2.6
H 1.7 0.9 3.0
H 0.8 -1.6 1.8
H -2.2 -1.7 -1.0
H -2.2 -0.1 -1.8
H -1.4 -1.4 -2.6
H 1.2 2.0 -2.1

Product (Å), 0.97 eV from the start
C 0.9 0.8 2.3
S 2.2 -0.0 1.4
C -0.6 -1.5 0.1
O -0.6 -2.2 1.1
C -0.7 -0.8 -1.0
C -2.0 -0.3 -1.6
O 0.5 -0.5 -1.7
C 0.9 0.7 -1.6
O 0.4 1.6 -0.9
H 0.5 1.6 1.6
H 0.0 0.1 2.4
H 1.2 1.2 3.2
H 2.4 -1.1 2.3
H -2.8 -0.7 -1.0
H -2.0 0.8 -1.6
H -2.2 -0.7 -2.6
H 1.9 0.8 -2.2

Bond lengths, start to saddle to product (Å; atoms in order): S2–C3 1.75, 1.84, 3.50; O4–H13 0.96, 1.52, 3.43; S2–H13 2.59, 1.49, 1.34


C=CC(Cl)(OC)C(=C)NC → C=C(NC)/C(Cl)=C/C.C=O (loss of formaldehyde)

Start (Å)
C 0.5 -2.8 0.4
C 0.6 -1.6 -0.2
C 0.3 -0.3 0.4
Cl -0.2 -0.5 2.2
O 1.4 0.6 0.4
C 2.6 0.1 1.0
C -0.9 0.4 -0.3
C -1.7 -0.3 -1.0
N -1.0 1.7 -0.0
C -1.9 2.5 -0.8
H 0.1 -3.0 1.4
H 0.8 -3.7 -0.1
H 1.0 -1.5 -1.2
H 3.3 0.9 0.8
H 2.4 0.0 2.1
H 2.9 -0.8 0.6
H -2.6 0.1 -1.5
H -1.6 -1.4 -1.1
H -0.1 2.1 0.2
H -1.8 3.6 -0.5
H -2.9 2.2 -0.5
H -1.8 2.4 -1.9

Saddle point (Å), 2.09 eV above the start
C 1.4 -2.4 0.6
C 0.4 -1.7 -0.1
C -0.2 -0.6 0.4
Cl -0.5 -0.6 2.2
O 1.4 0.6 0.4
C 2.4 0.0 0.9
C -1.1 0.3 -0.3
C -1.9 -0.2 -1.3
N -1.1 1.6 0.1
C -1.9 2.6 -0.7
H 1.2 -2.6 1.6
H 2.0 -3.1 0.1
H 0.5 -1.7 -1.2
H 3.4 0.1 0.4
H 2.6 0.1 2.0
H 2.3 -1.3 0.8
H -2.6 0.4 -1.8
H -1.9 -1.3 -1.4
H -0.2 1.9 0.4
H -1.7 3.6 -0.2
H -3.0 2.3 -0.6
H -1.6 2.6 -1.7

Product (Å), 0.15 eV from the start
C 1.4 -2.7 0.6
C 0.5 -1.7 -0.1
C -0.3 -0.8 0.5
Cl -0.3 -0.5 2.2
O 1.8 2.1 0.6
C 2.6 1.3 1.1
C -1.2 0.1 -0.3
C -2.0 -0.5 -1.2
N -1.1 1.4 0.0
C -1.9 2.4 -0.8
H 1.3 -2.6 1.7
H 1.2 -3.7 0.3
H 0.5 -1.8 -1.2
H 3.7 1.5 1.0
H 2.2 0.4 1.5
H 2.4 -2.5 0.4
H -2.7 0.1 -1.8
H -2.1 -1.5 -1.3
H -0.2 1.7 0.3
H -1.7 3.4 -0.5
H -2.9 2.2 -0.7
H -1.6 2.3 -1.9

Bond lengths, start to saddle to product (Å; atoms in order): C3–O5 1.39, 2.00, 3.59; C6–H16 1.09, 1.30, 3.84; C1–H16 3.16, 1.44, 1.09


NC(=C=O)[NH+]1[BH2-]C1N → NC(=C=O)N1[BH2-]C1[NH3+] ([1,3] hydrogen shift)

Start (Å)
B -0.5 1.5 -0.5
C -0.4 0.1 -1.2
N -1.5 -0.6 -1.7
N -0.4 0.1 0.4
C 0.7 -0.2 1.1
N 1.1 -1.5 1.2
C 1.5 0.8 1.7
O 2.1 1.6 2.1
H -1.7 2.0 -0.5
H 0.4 2.2 -0.4
H 0.6 -0.3 -1.4
H -2.0 -0.1 -2.3
H -1.3 -1.5 -2.1
H -1.3 -0.3 0.7
H 1.1 -1.9 2.2
H 2.0 -1.8 0.8

Saddle point (Å), 1.61 eV above the start
B -0.5 1.5 -0.5
C -0.3 0.1 -1.2
N -1.5 -0.6 -1.3
N -0.3 0.2 0.3
C 0.8 -0.1 1.1
N 1.2 -1.5 1.2
C 1.5 0.8 1.7
O 2.1 1.6 2.3
H -1.6 2.0 -0.5
H 0.5 2.3 -0.5
H 0.6 -0.3 -1.6
H -2.2 -0.2 -1.9
H -1.4 -1.6 -1.7
H -1.5 -0.5 -0.1
H 1.0 -1.9 2.1
H 2.2 -1.7 0.9

Product (Å), 1.11 eV from the start
B -0.6 1.6 -0.2
C -0.4 0.2 -1.0
N -1.6 -0.6 -1.3
N -0.3 0.2 0.5
C 1.0 -0.1 1.0
N 1.3 -1.5 1.0
C 1.8 0.8 1.4
O 2.5 1.6 1.9
H -1.8 1.9 -0.1
H 0.3 2.4 -0.2
H 0.5 -0.1 -1.5
H -1.9 -0.5 -2.3
H -1.4 -1.6 -1.1
H -2.3 -0.3 -0.7
H 1.1 -2.0 1.9
H 2.3 -1.7 0.9

Bond lengths, start to saddle to product (Å; atoms in order): N4–H14 1.01, 1.41, 2.38; N3–H14 2.42, 1.24, 1.02